Loss of hydrogen, calculated barrier and reaction energy (gas phase, no zero-point energy; products apart; closed-shell steps only; from a machine-learned potential, ±0.5 kcal/mol)

barrier, reaction energy in kcal/mol
C[BH2-][OH+]CC(N)=O>>CBOCC(N)=O.[H][H]  19  -16
CB/C(CCC)=N\CC>>CCCC1=NCCB1C.[H][H]  26  4
N/C=C(\CO)C(N)[SiH3]>>N=C/C(=C/O)C(N)[SiH3].[H][H]  63  25
C/N=C(/C)C(C)Br>>C=N/C(C)=C(/C)Br.[H][H]  71  37
CC1=C(O)C1>>CC1=CC1=O.[H][H]  73  15
CC1=C(O)C1>>C=C1C=C1O.[H][H]  75  39
CNC1(F)CSCON1>>CNC1(F)C[S+]=CO[N-]1.[H][H]  78  60
CCOC/C=N/C>>C=N/C=C/OCC.[H][H]  87  31
CC1(C)CCS[SiH]1N>>CC1(C)C[C@@H]2S[Si@@]21N.[H][H]  89  54
CC#CC[SiH2]C>>C=C=C=C[SiH2]C.[H][H]  90  45
C#C/C(N)=C(\C)Cl>>C#CC(=N)C(=C)Cl.[H][H]  95  39
CC(C)C(N)S>>CC(C)C(=N)S.[H][H]  103  26